Lowest calculated barriers found (electronic energies, gas phase; reactants and products apart; closed-shell steps only; ±0.7 kcal/mol)

**C1NO[C@@H]2O[C@H]12.OC[SiH2]O**
1. O[SiH2]CO[C@@H]1CNO[C@@H]1O; barrier 46 kcal/mol, ΔE = -31 kcal/mol
2. OC[Si@H](O)O[C@@H]1CCNO1; barrier 53 kcal/mol, ΔE = -79 kcal/mol

* * *

**C=C=C=CC(F)CSN=N**
1. C=C=C=CC(F)CS.N#N; barrier 26 kcal/mol, ΔE = -57 kcal/mol
2. C=C=C=CC(F)C=S.N=N; barrier 54 kcal/mol, ΔE = 23 kcal/mol
3. C=C=C=C/C=C/SN=N.F; barrier 61 kcal/mol, ΔE = 7 kcal/mol
4. CC#C[C@@H]1[C@@H](F)[C@@H]1SN=N; barrier 72 kcal/mol, ΔE = 0 kcal/mol